Calculated relative energies of isomers, kcal/mol (gas phase, no zero-point energy; best shapes found; from a machine-learned potential)

| isomer | energy |
|---|---|
| CN(C)CC#CS(C)=O | 0.0 |
| CN(C)[CH-]C#C[S+](C)O | 23.1 ± 0.6 |
| [CH2-][S+](O)C#CCN(C)C | 30.3 ± 0.6 |
| CN(C)CC12C#S1(C)O2 | 38.6 ± 0.7 |

| isomer | energy |
|---|---|
| C=CC(=C=C=S)C#N | 0.0 |
| N#CC1=CCC1=C=S | 0.9 ± 0.6 |
| N#CC1=C(C=S)C=C1 | 23.0 ± 2.1 |
| N=C=C1C=CC1=C=S | 29.3 ± 0.6 |
| C1=C=NSC#CCC=1 | 44.7 ± 0.6 |